Computed reactions and their energies (gas phase, electronic energies; relative to separate molecules; from a machine-learned potential, ±1 kcal/mol)

product, reaction energy (kcal/mol)

Reactions of C=C(C)CCN1OO1.N=COC=C=O
C/C(=C/CN1OO1)CC(N)OC=C=O	-16.1  (addition)